Calculated start, saddle point and product (electronic energies, gas phase; ±2 kJ/mol)

CC(C)CC=[NH2+] → C=C(C)C.C=[NH2+]

18
reactant, positions in Å
C -0.45 -1.69 -0.30
C 0.15 -0.48 -0.86
N -1.71 -1.95 -0.35
C 0.69 0.43 0.28
C -0.45 0.95 1.14
C 1.49 1.56 -0.34
H 0.16 -2.41 0.23
H 1.00 -0.80 -1.48
H -0.56 0.07 -1.48
H -2.10 -2.78 0.08
H -2.36 -1.33 -0.82
H 1.36 -0.17 0.90
H -0.99 0.16 1.66
H -0.06 1.63 1.90
H -1.16 1.52 0.53
H 0.86 2.17 -0.98
H 1.90 2.20 0.44
H 2.32 1.18 -0.94

18
transition state, 163 kJ/mol above the reactant
C -0.07 -1.33 -0.14
C -0.29 -0.23 -1.20
N -1.22 -1.97 0.31
C 0.27 0.61 -0.15
C -0.65 1.34 0.76
C 1.71 0.98 -0.19
H 0.77 -1.96 -0.42
H 0.32 -0.35 -2.09
H -1.34 -0.07 -1.42
H -1.21 -2.38 1.23
H -2.11 -1.60 0.03
H 0.43 -0.73 0.74
H -1.56 0.77 0.95
H -0.18 1.62 1.70
H -0.95 2.25 0.24
H 1.77 1.87 -0.82
H 2.11 1.22 0.79
H 2.31 0.21 -0.68

18
product, 114 kJ/mol relative to the reactant
C 0.09 -1.79 0.20
C -0.15 0.03 -1.53
N -0.94 -1.88 0.99
C 0.17 0.81 -0.48
C -0.87 1.33 0.46
C 1.58 1.22 -0.21
H 0.09 -2.33 -0.73
H 0.60 -0.30 -2.24
H -1.19 -0.19 -1.76
H -0.95 -1.44 1.89
H -1.79 -2.34 0.69
H 1.00 -1.36 0.58
H -1.86 0.95 0.23
H -0.61 1.09 1.49
H -0.91 2.42 0.41
H 1.67 2.31 -0.25
H 1.88 0.94 0.81
H 2.28 0.79 -0.92

Changing bonds at start, saddle and product (Å; atoms numbered as listed): C1–C2 1.46, 1.54, 2.53; C4–H12 1.09, 1.62, 2.56; C1–H12 2.65, 1.18, 1.08


Cc1cc(F)n(C)n1 → CC1=CC(C)(F)N=N1 ([1,5] shift of a group)

15
reactant, positions in Å
C -0.32 -2.46 -0.52
C -0.33 -1.01 -0.16
C -1.42 -0.24 0.29
C -0.88 1.00 0.45
F -1.43 2.14 0.86
N 0.42 0.96 0.12
C 1.38 2.04 0.14
N 0.78 -0.28 -0.26
H -0.22 -2.59 -1.60
H 0.51 -2.97 -0.04
H -1.25 -2.94 -0.21
H -2.44 -0.55 0.48
H 0.87 2.96 0.40
H 1.84 2.13 -0.84
H 2.15 1.83 0.88

15
transition state, 259 kJ/mol above the reactant
C -0.12 -2.33 -0.51
C -0.08 -0.98 0.11
C -1.11 -0.07 0.27
C -0.47 1.01 0.88
F -1.04 2.00 1.54
N 0.88 0.71 1.12
C 0.70 1.95 -0.33
N 1.10 -0.50 0.58
H 0.05 -2.26 -1.59
H 0.66 -2.95 -0.08
H -1.09 -2.80 -0.36
H -2.15 -0.15 0.01
H -0.07 2.71 -0.43
H 0.78 1.27 -1.17
H 1.64 2.39 -0.04

15
product, 79 kJ/mol relative to the reactant
C -0.12 -2.50 -0.36
C 0.03 -1.10 0.08
C -0.81 -0.06 0.15
C -0.02 1.11 0.62
F -0.51 1.63 1.80
N 1.33 0.52 0.91
C 0.15 2.22 -0.38
N 1.35 -0.67 0.57
H 0.53 -2.70 -1.20
H 0.17 -3.18 0.45
H -1.15 -2.71 -0.64
H -1.85 -0.03 -0.13
H -0.82 2.67 -0.60
H 0.58 1.83 -1.30
H 0.81 2.98 0.03

Bond lengths, start to saddle to product (Å; atoms in order): N6–C7 1.44, 1.92, 2.43; C4–C7 2.51, 1.93, 1.51